Isomers by computed energy, kcal/mol (electronic energies, gas phase; best shapes found; ±0.7 kcal/mol)

NC(N)=[NH+]OC(O)C#C[S-]  0.0
NC1(N)NOC(C#CS)O1  4.7
NC1(N)NOC=C=C(S)O1  21.2